Calculated reactions (gas phase, no zero-point energy; relative to separate molecules; products apart, ions in contact)

reactant: C[C:1]1=C([NH2:2])OC1.C[C:3]#[C:4]C
product: C[C:1]1(/[C:3](C)=[CH:4]/C)COC1=[NH:2]
bonds: broken N2–H5; formed C1–C3, H5–C4
reaction energy: -2.21 ± 0.03 eV
barrier: 1.21 ± 0.03 eV

reactant: C[C:3]#[C:4]C.N[C:2]1=C([CH3:1])CO1
product: C/[C:3]([C:2]1(N)OCC1=[CH2:1])=[CH:4]\C
bonds: broken C1–H5; formed C2–C3, H5–C4
reaction energy: -1.57 ± 0.03 eV
barrier: 1.69 ± 0.03 eV

* * *

reactant: C/[CH:1]=C(\O)N=O.C1OCC([SH:2])S1
product: C1OCC([S-:2])S1.C[CH2:1]C(O)=[N+]=O
bonds: broken S2–H3; formed C1–H3
reaction energy: 1.32 ± 0.09 eV
barrier: 1.64 ± 0.10 eV

reactant: C/[CH:1]=C(\O)N=O.S[CH:2]1COCS1
product: C[CH2:1]/C(O)=N\[O-].[SH+]=[C:2]1COCS1
bonds: broken C2–H3; formed C1–H3
reaction energy: 1.49 ± 0.09 eV
barrier: 2.06 ± 0.09 eV

* * *

reactant: CC(F)O[C:1]#CN[PH2:2]
product: CC(F)O/[CH:1]=[C-]/[NH+]=[PH:2]
bonds: broken P2–H3; formed C1–H3
reaction energy: 0.25 ± 0.02 eV
barrier: 1.45 ± 0.02 eV

reactant: F[CH:2]([CH3:1])[O:3]C#[C:4]NP
product: F[CH:2]=[CH2:1].PN[CH:4]=C=[O:3]
bonds: broken C1–H5, C2–O3; formed C4–H5
reaction energy: -0.12 ± 0.02 eV
barrier: 1.69 ± 0.03 eV